Calculated relative energies of isomers, eV (gas phase, no zero-point energy; best shapes found; from a machine-learned potential, ±0.03 eV)

| isomer | energy |
|---|---|
| N#CO/N=C/C(N)N | 0.00 |
| N#CONC(N)C=N | 0.33 |
| N#CON[C@H]1N[C@H]1N | 0.89 |

| isomer | energy |
|---|---|
| O=CC1=C(C=O)CC(=S)C1 | 0.00 |
| C=C(C=O)C(=C=O)CC=S | 0.73 |
| C=C(C=O)C1(C=O)CC1=S | 1.52 |